C=C=CC(=O)O with 6 partners: lowest calculated barriers found (gas phase, electronic energies; relative to separate molecules)

barrier and reaction energy in kcal/mol
methylamine → C=C(C=C(O)O)NC   9.3 ± 0.6   -18.8 ± 0.6
formonitrile oxide → C=C1ON=CC1C(=O)O   13.6 ± 0.6   -55.9 ± 0.7
ethanol → C=C(CC(=O)O)OCC   35.7 ± 0.4   -33.0 ± 0.4
water → C=C(O)C=C(O)O   21.5 ± 0.3   -11.7 ± 0.3
hydrogen cyanide → C=C=CC(=O)OC=N   22.7 ± 0.6   -2.4 ± 0.6
ozone → C=C1OOOC1C(=O)O   6.2 ± 0.4   -62.8 ± 0.4